Easiest reactions found, calculated (gas phase, electronic energies; products apart; closed-shell steps only; machine-learned potential)

product, barrier, reaction energy (kJ/mol)

Start: CCC(C)(C)[C@@H]1N[C@H]1C
CCC(C)(C)C1[NH2+][C-]1C	271 ± 3	217 ± 3  ([1,2] hydrogen shift)
CCC(C)(C)[C-]1[NH2+]C1C	286 ± 3	224 ± 3  ([1,2] hydrogen shift)
CC/N=C/C(C)(C)CC	291 ± 3	-46 ± 3
C.CCC(C)(C)C1C=N1	420 ± 9	126 ± 3  (loss of methane)
CC1C=N1.CCC(C)C	434 ± 3	142 ± 3

* * *

Start: CC(C)CSCC1CC1
C=CCCSCC(C)C	288 ± 9	-22 ± 3
C=C(C)CSCC(C)C	297 ± 9	-44 ± 3
C=CC.CSCC1CC1	365 ± 9	104 ± 3  (loss of propene)

* * *

Start: C=N/C(CO)=N\C(C)C
C/N=C(/CO)N=C(C)C	120 ± 3	-32 ± 3  ([1,5] hydrogen shift)
C=O.CN=C=NC(C)C	242 ± 3	78 ± 3  (loss of formaldehyde)
CC(C)/N=C1/COCN1	247 ± 3	-38 ± 3
C/N=C1\C(O)N1C(C)C	264 ± 3	93 ± 3
C=N/C=N\C(C)C.C=O	416 ± 3	104 ± 3  (loss of formaldehyde)